Computed reactions and their energies (gas phase, electronic energies; reactants and products apart)

reaction, reaction energy (kcal/mol)
C=COC.CC#CC=O>>COC1CC(C)=C=CO1  -6.3 ± 0.4
C=COC.CC#CC=O>>COCCC(C)=C=C=O  -24.0 ± 0.4
C=COC.CC#CC=O>>C=C=C(C=O)CCOC  -24.5 ± 0.4
C=COC.CC#CC=O>>C=C=C(C=O)C(C)OC  -26.6 ± 0.4
C=COC.CC#CC=O>>COC1COC=C=C1C  1.6 ± 0.4
C=COC.CC#CC=O>>C=C(OC)/C(C)=C\C=O  -42.3 ± 0.4
C=COC.O=Cc1ccc(C(F)(F)F)cc1>>CO[C@@H]1C[C@]2(C=O)C=C[C@@]1(C(F)(F)F)C=C2  6.1 ± 1.1
C=COC.O=Cc1ccc(C(F)(F)F)cc1>>C=C(OC)C1C=C(C(F)(F)F)CC=C1C=O  3.9 ± 1.1
C=COC.CP(C)C=O>>COCCC(=O)P(C)C  -27.0 ± 0.6
C=COC.CP(C)C=O>>COC(C)C(=O)P(C)C  -28.4 ± 0.6
C=COC.CP(C)C=O>>COC(C=O)CP(C)C  -21.9 ± 0.6
C=COC.CP(C)C=O>>COC(C)CP(C)C=O  -21.9 ± 0.6
C=COC.C=O>>COC1CCO1  -15.0 ± 0.2
C=COC.C=O>>COCCC=O  -27.0 ± 0.2
C=COC.C=O>>CO[C]CCO  27.7 ± 0.2
C=COC.C=O>>CO/C=C/CO  -19.5 ± 0.2
C=COC.C=O>>C=COCOC  -15.1 ± 0.2
C=COC.O=CCl>>COC(Cl)CC=O  -19.6 ± 0.5
C=COC.O=CCl>>C=COC.Cl.[C-]#[O+]  -1.4 ± 0.5
C=COC.O=CCl>>CO/C=C\C=O.Cl  -3.3 ± 0.5
CN.O=C[SiH3]>>CNC(O)[SiH3]  -17.3 ± 0.3
CN.O=C[SiH3]>>CN[SiH2]C=O.[H][H]  -9.3 ± 0.3
CN.O=C[SiH3]>>COC(N)[SiH3]  -14.2 ± 0.4